Calculated reaction path (electronic energies, gas phase; ±0.6 kcal/mol)

N=CC(F)C1=CCCO1 → C/C=C\C(=O)C(F)C=N

Start (Å)
N 2.130 -1.856 0.122
C 1.927 -1.096 1.115
C 1.351 0.307 1.073
F 1.100 0.711 2.370
C 0.090 0.394 0.284
C -1.164 0.621 0.664
C -2.022 0.679 -0.575
C -1.065 0.091 -1.618
O 0.268 0.225 -1.063
H 1.824 -1.405 -0.740
H 2.191 -1.436 2.115
H 2.092 0.989 0.648
H -1.480 0.812 1.674
H -2.933 0.088 -0.498
H -2.306 1.707 -0.807
H -1.251 -0.974 -1.762
H -1.072 0.599 -2.576

Saddle point (Å), 63.3 kcal/mol above the start
N 2.247 -2.001 0.359
C 1.992 -1.181 1.290
C 1.372 0.197 1.139
F 0.944 0.603 2.393
C 0.249 0.206 0.125
C -1.042 0.548 0.527
C -1.865 0.937 -0.578
C -1.596 0.303 -1.826
O 0.610 -0.025 -1.065
H 1.943 -1.611 -0.536
H 2.242 -1.436 2.318
H 2.132 0.905 0.800
H -1.256 0.838 1.539
H -2.780 0.210 -0.863
H -2.321 1.924 -0.605
H -1.321 -0.737 -1.831
H -1.868 0.774 -2.761

Product (Å), -2.9 kcal/mol from the start
N 2.032 -2.107 0.517
C 1.859 -1.195 1.376
C 1.561 0.271 1.106
F 1.156 0.851 2.295
C 0.517 0.427 0.011
C -0.812 0.928 0.386
C -1.907 0.804 -0.383
C -2.019 0.149 -1.719
O 0.851 0.097 -1.114
H 1.925 -1.734 -0.428
H 1.930 -1.430 2.438
H 2.470 0.779 0.778
H -0.895 1.397 1.354
H -3.002 -0.306 -1.830
H -2.822 1.220 0.022
H -1.244 -0.592 -1.879
H -1.916 0.898 -2.506

Changing bonds at start, saddle and product (Å; atoms numbered as listed): C7–H14 1.09, 1.20, 2.13; C8–O9 1.45, 2.36, 2.93; C8–H14 2.18, 1.53, 1.09